Substitution at nitrogen, calculated (gas phase, electronic energies; reactants and products apart; from a machine-learned potential, ±0.6 kcal/mol)

(reaction energy, barrier; kcal/mol)
- CP(C)C.[N-]=[N+]=NCC1CC1 → CP(C)(C)=NCC1CC1.N#N: -65.6, 26.5
- CN=[N+]=[N-].CP(C)C → CN=P(C)(C)C.N#N: -65.1, 27.2
- P.[N-]=[N+]=NCS → N#N.[PH3]=NCS: -45.5, 33.8
- CC(=O)NCN=[N+]=[N-].CS → C/[SH]=N\CNC(C)=O.N#N: -23.1, 34.4
- CN(C)C.CN=[N+]=[N-] → C[N-][N+](C)(C)C.N#N: -9.4, 35.9
- SCc1cccs1.[N-]=[N+]=N → N#N.N=[SH]Cc1cccs1: -24.3, 36.1